Isomers by computed energy, kcal/mol (gas phase, no zero-point energy; best shapes found; from a machine-learned potential, ±0.6 kcal/mol)

CSC1(C)CCC(C)=N1 < C=CC(C)/N=C(/C)SC < CS/C(C)=N\C1(C)CC1 < C=CC(C)NC(=C)SC < C=C[C-](C)/[NH+]=C(/C)SC
0.0, 23.0, 28.2, 30.8, 51.1

---

CC/C(=N\SC)C(C)N < CC/C(NSC)=C(/C)N < CC[C@@]1(NSC)N[C@H]1C
0.0, 6.4, 18.6

---

NC(=O)/C(Cl)=C(\O)CBr < N/C(O)=C(\Cl)C(=O)CBr < N=C(O)/C(Cl)=C(\O)CBr < N=C(O)C(Cl)C(=O)CBr < [NH3+]/C([O-])=C(Cl)\C(O)=C\Br
0.0, 4.9, 17.6, 17.7, 53.0

---

CC1N=NC=C1Cl < CC1=NN[C]C1Cl < CC1(Cl)[C]NN=C1 < C/C=N/NC#CCl < CC1N=[NH+][C-]=C1Cl
0.0, 23.2, 25.7, 43.6, 46.3

---

CC(=O)NC(=O)/C=C1/C=CC(N)=CC1 < CC(=O)/N=C\C(O)c1ccc(N)cc1 < CC(=O)N[C@@H]1O[C@H]1c1ccc(N)cc1 < C/C(O)=N\[C@@H]1O[C@H]1c1ccc(N)cc1
0.0, 3.1, 6.8, 16.3

---

O=C1CNC=C(/C(Cl)=N\O)C1 < O=C1CN2CC2(/C(Cl)=N\O)C1 < O=N/C(Cl)=C1\CNCC(=O)C1
0.0, 17.7, 20.1